Loss of hydrogen chloride: 10 computed examples (gas phase, no zero-point energy; products apart; closed-shell steps only; from a machine-learned potential, ±2 kJ/mol)

(reaction energy, barrier; kJ/mol)
CC(NC(=O)Cl)C1=CN1 | CC(N=C=O)C1=CN1.Cl | 66 | 158
C=C(CN)CC(O)Cl | C=C(/C=C/O)CN.Cl | 70 | 189
O=C(Cl)C1CNOC1 | Cl.O=C=C1CNOC1 | 132 | 195
CN[C@H](O)[C@](N)(O)Cl | CNC(O)C(N)=O.Cl | -21 | 154
CSCC(=C=C=C(C)Cl)CP | C=C=C=C=C(CP)CSC.Cl | 116 | 258
C/N=C(\C)C(Cl)(CO)C(=O)Cl | C/N=C(\C)C1(Cl)COC1=O.Cl | 56 | 184
ClCC1=CCC1 | C=C1C=CC1.Cl | 76 | 237
C#C[Si](C)(C)[C@H](C)[C@@](C)(O)Cl | C#C[Si](C)(C)C(C)C(C)=O.Cl | 28 | 114
ClCC1C=CC1 | C=C1C=CC1.Cl | 73 | 260
N#CC1=CC(CCl)C1 | C=C1C=C(C#N)C1.Cl | 70 | 268